Computed reactions, easiest found (gas phase, electronic energies; products apart; closed-shell steps only)

**CP[C@]1(C)C=CC[C@@H]1C#N**
1. CP1N[C][C@H]2CC=C[C@]21C; activation energy 67.3 ± 0.7 kcal/mol   ΔE = 25.8 ± 0.7 kcal/mol


**C[C@H]1[Si@@H](O)[C@]1(N)C#N**
1. C=C[SiH](O)[C-]([NH3+])C#N; activation energy 36.3 ± 0.6 kcal/mol   ΔE = 18.9 ± 0.6 kcal/mol
2. C[C@@H]1C(N)=C=N[Si@@H]1O; activation energy 38.1 ± 0.6 kcal/mol   ΔE = 19.0 ± 2.1 kcal/mol  ([1,3] shift of a group)
3. C[C@H]([C]N)[Si@@H](O)C#N; activation energy 44.0 ± 0.6 kcal/mol   ΔE = 2.2 ± 0.6 kcal/mol
4. C=C[SiH](O)C(N)=C=N; activation energy 48.9 ± 0.6 kcal/mol   ΔE = 8.4 ± 0.6 kcal/mol


**O=C=NC1=CC(O)C=C1Br**
1. O=C=NC1=C(Br)CC(O)=C1; activation energy 29.6 ± 0.7 kcal/mol   ΔE = -7.4 ± 0.7 kcal/mol  ([1,5] hydrogen shift)
2. O=C=NC1=C(Br)C=C(O)C1; activation energy 31.0 ± 0.7 kcal/mol   ΔE = -6.0 ± 0.7 kcal/mol  ([1,5] hydrogen shift)
3. O=C=NC1=C(Br)C(O)C=C1; activation energy 48.1 ± 0.7 kcal/mol   ΔE = -0.1 ± 0.7 kcal/mol  ([1,5] shift of a group)
4. O=C=NC1=C(Br)C=CC1O; activation energy 51.4 ± 0.7 kcal/mol   ΔE = -0.1 ± 0.7 kcal/mol  ([1,5] shift of a group)
5. O=C=NC1=C(Br)C[C@H]2O[C@@H]12; activation energy 69.5 ± 2.2 kcal/mol   ΔE = 11.1 ± 0.7 kcal/mol


**CCCC(C)(F)CCF**
1. CC/C=C(\C)CCF.F; activation energy 59.8 ± 0.6 kcal/mol   ΔE = 16.7 ± 0.6 kcal/mol  (loss of hydrogen fluoride)
2. CC/C=C(/C)CCF.F; activation energy 60.0 ± 0.6 kcal/mol   ΔE = 16.1 ± 0.6 kcal/mol  (loss of hydrogen fluoride)
3. C=C(CCC)CCF.F; activation energy 61.3 ± 0.6 kcal/mol   ΔE = 17.7 ± 0.6 kcal/mol  (loss of hydrogen fluoride)
4. CCC/C(C)=C/CF.F; activation energy 61.4 ± 0.6 kcal/mol   ΔE = 17.5 ± 0.6 kcal/mol  (loss of hydrogen fluoride)
5. C=CC(C)(F)CCC.F; activation energy 62.7 ± 0.6 kcal/mol   ΔE = 12.9 ± 0.6 kcal/mol  (loss of hydrogen fluoride)
6. CCC(C)(CF)CCF; activation energy 88.8 ± 0.6 kcal/mol   ΔE = 5.9 ± 0.6 kcal/mol
7. CC[C@H]1CC[C@@]1(C)F.F; activation energy 91.6 ± 0.6 kcal/mol   ΔE = 14.1 ± 0.6 kcal/mol  (loss of hydrogen fluoride)